Isomers by computed energy, kcal/mol (gas phase, no zero-point energy; best shapes found; from a machine-learned potential, ±0.6 kcal/mol)

| isomer | energy |
|---|---|
| CCCB(Cl)CC(N)=O | 0.0 |
| CCCBC(Cl)C(N)=O | 39.2 |
| CCCB/C(Cl)=C(/N)O | 43.8 |
| CCCBC(Cl)C(=N)O | 51.8 |
| CCCB/C(Cl)=C(\[NH3+])[O-] | 64.9 |

---

| isomer | energy |
|---|---|
| O=C1OCCCC1(O)C[SiH2]F | 0.0 |
| O[C@]12CCCO[C@H]1O[SiH2][C@@H]2F | 36.2 |
| O=C[C@]1(O)CCCO[SiH2][C@@H]1F | 37.3 |
| O=C1OCCC[C@]1(O)[C@@H](F)[SiH3] | 56.6 |
| C=CC[C@@](O)(C(=O)O)[C@@H](F)[SiH3] | 62.7 |

---

| isomer | energy |
|---|---|
| O=C(CB(O)O)NCCCl | 0.0 |
| C=C(NCCCl)OB(O)O | 7.7 |
| OB(O)C/C(O)=N\CCCl | 18.2 |

---

| isomer | energy |
|---|---|
| COC1=N[C@H](OC)[C@@H]1N | 0.0 |
| COC1=N[C@H]1[C@H](N)OC | 18.7 |
| CO[C@H]1N[C@@]2(OC)N[C@@H]12 | 28.7 |

---

| isomer | energy |
|---|---|
| COP(=O)(CC(=O)NCC(=O)O)OC | 0.0 |
| COP(=O)(/C=C(\O)NCC(=O)O)OC | 12.5 |
| COP(=O)(/C=C(/O)NCC(=O)O)OC | 14.7 |
| COP(=O)(CC(=O)NC=C(O)O)OC | 18.8 |

---

| isomer | energy |
|---|---|
| C=N/C=C\C(C)N | 0.0 |
| CC1C=CN(C)N1 | 12.1 |
| CC1CC=[N+](C)[N-]1 | 18.8 |
| C=C/C=C\N(C)N | 24.7 |
| CC1=C[CH-][NH+](C)N1 | 64.2 |

---

| isomer | energy |
|---|---|
| C[C@H](O)O[C@@H](C=C=N)/C=C\O | 0.0 |
| C[C@H](O)O[C@H]1/C(=C\N)[C@@H]1C=O | 0.3 |
| C[C@H](O)O[C@@H](C#CN)/C=C\O | 10.4 |
| C[C@H](O)O[C@@H]1C=CO[C@@H]1[C]N | 12.6 |

---

| isomer | energy |
|---|---|
| CC1=[N+](C)[BH-]2SC21 | 0.0 |
| CN1[BH-]2C(=[SH+])C21C | 14.7 |
| B/C(S)=C(/C)N=C | 24.7 |

---

| isomer | energy |
|---|---|
| NC(=O)c1cc(=O)[nH]c(=O)[nH]1 | 0.0 |
| NC(=O)c1cc(O)nc(=O)[nH]1 | 12.0 |
| NC(=O)C1=CC(=O)[NH2+]C([O-])=N1 | 43.0 |
| NC(=O)C1=[NH+]C([O-])=NC(=O)C1 | 46.6 |

---

| isomer | energy |
|---|---|
| NC(=O)C(Br)=C=CF | 0.0 |
| N=C(O)C(Br)=C=CF | 11.0 |
| N/C(O)=C(\Br)C#CF | 27.8 |
| NC(O)=C=C=C(F)Br | 30.2 |
| [NH3+]/C([O-])=C(\Br)C#CF | 51.4 |